Easiest reactions found, calculated (electronic energies, gas phase; reactants and products apart; closed-shell steps only; machine-learned potential)

reaction, reaction energy, barrier (kcal/mol)
C#C[B-](C)(C#N)[NH+]1CCPO1>>C#C[B-](C)(C#[NH+])N1CCPO1  32 ± 1  61 ± 1
C#C[B-](C)(C#N)[NH+]1CCPO1>>C#C[B-](C)(C#N)[NH+](O)CC=P  26 ± 1  78 ± 1
F[C@@]12C[C@@H]1[C@H]2Cl>>FC1=CC(Cl)C1  -24 ± 1  34 ± 1
F[C@@]12C[C@@H]1[C@H]2Cl>>C=C(F)/C=C/Cl  -33 ± 1  35 ± 1
F[C@@]12C[C@@H]1[C@H]2Cl>>C=C/C(F)=C\Cl  -30 ± 1  41 ± 1
F[C@@]12C[C@@H]1[C@H]2Cl>>FC(Cl)C1=CC1  5 ± 1  74 ± 2
F[C@@]12C[C@@H]1[C@H]2Cl>>FCC1=CC1Cl  0 ± 1  75 ± 2
F[C@@]12C[C@@H]1[C@H]2Cl>>ClC1C2=C1C2.F  57 ± 1  90 ± 1
C=C=C(F)/C=C(/C)S>>C=C/C(F)=C\C(C)=S  -20 ± 1  14 ± 1
C=C=C(F)/C=C(/C)S>>CC(=S)C1C(C)=C1F  15 ± 1  36 ± 1
C=C=C(F)/C=C(/C)S>>C=C1C(F)=CC1(C)S  -7 ± 1  37 ± 1
C=C=C(F)/C=C(/C)S>>C=C/C(F)=C/C(C)=S  -23 ± 1  40 ± 1
C=C=C(F)/C=C(/C)S>>C=C=C=C=C(C)S.F  26 ± 1  77 ± 1
C=C=C(F)/C=C(/C)S>>C#C/C(F)=C/C(C)S  2 ± 1  82 ± 1
C=C=C1C[C@@H](C)[C@@]1(C)CF>>C=C(CF)C(C)CC#CC  -3 ± 1  50 ± 1
C=C=C1C[C@@H](C)[C@@]1(C)CF>>C=C=C1C[C@@H](C)[C@@](C)(F)C1  -25 ± 1  66 ± 1
C=C=C1C[C@@H](C)[C@@]1(C)CF>>C=CC1=C[C@@H](C)[C@@]1(C)CF  -12 ± 1  85 ± 1
CCC(=S)C(N)=C=O>>CCC1=C(N)C(=O)S1  -6 ± 1  3 ± 1
CCC(=S)C(N)=C=O>>CC1S/C1=C(\N)C=O  3 ± 1  38 ± 1
CCC(=S)C(N)=C=O>>NC1(C=O)CCC1=S  8 ± 1  43 ± 2
CCC(=S)C(N)=C=O>>C/C=C(\S)C(N)=C=O  11 ± 1  63 ± 1
CCC(=S)C(N)=C=O>>CC1C(=O)C(N)=C1S  -2 ± 1  68 ± 1
CCC(=S)C(N)=C=O>>CC[C-]1[S+]2NC12C=O  14 ± 1  71 ± 1
CSN(C/C=C\N)N=C=O>>CSN1CC(C=N)C(O)=N1  -9 ± 1  22 ± 1
C/C(O)=N\N.CC1NC(=S)O1>>CC(=O)N(N)[C@@]1(S)N[C@@H](C)O1  -11 ± 1  13 ± 1
C/C(O)=N\N.CC1NC(=S)O1>>C=C(O)N(N)[C@@]1(S)N[C@H](C)O1  11 ± 1  35 ± 1
CC1(C)SC(=N)C1N>>CC(C)=CN.N=C=S  13 ± 1  49 ± 1
CC1(C)SC(=N)C1N>>C=C(C)C(N)C(=N)S  10 ± 1  54 ± 1
CC1(C)SC(=N)C1N>>CC(C)=S.N=C=CN  46 ± 1  56 ± 1
CC1(C)SC(=N)C1N>>C=C(C)S/C(N)=C/N  12 ± 1  57 ± 1
CC1(C)SC(=N)C1N>>CC(C)(S)C(N)C#N  -5 ± 1  61 ± 1
CC1(C)SC(=N)C1N>>CC(C)(S)C1NC1=N  30 ± 1  63 ± 1
CC1(C)SC(=N)C1N>>CC(C)SC(=N)C=N  7 ± 1  95 ± 1
C=NC1(C)[SiH2]/C1=C(\C)O>>C=NC(C)C(=[SiH2])C(C)=O  -5 ± 1  41 ± 2
C=NC1(C)[SiH2]/C1=C(\C)O>>C/N=C(/C)[SiH]=C=C(C)O  5 ± 1  48 ± 1
C=NC1(C)[SiH2]/C1=C(\C)O>>C#N.CC1=C(C(C)O)[SiH2]1  6 ± 1  49 ± 1
CCC#CC(=S)C1=NCCC1>>CC=C=C=C(S)C1=NCCC1  5 ± 1  54 ± 1
CCC#CC(=S)C1=NCCC1>>CC/C=C1\C(=S)C12CCC=N2  16 ± 1  62 ± 1
CCC#CC(=S)C1=NCCC1>>C1CN=C(C2=C(C3CC3)S2)C1  22 ± 1  82 ± 1
CCC#CC(=S)C1=NCCC1>>C=CC(N=C)C(=S)C#CCC  29 ± 1  84 ± 1
CCC#CC(=S)C1=NCCC1>>C=C(/N=C\C)C(=S)C#CCC  18 ± 1  94 ± 1
C/N=C(\F)CN.N=CC[SiH2]O>>C=NC(F)(CN)NCC[SiH2]O  -8 ± 1  31 ± 1
C/N=C(\F)CN.N=CC[SiH2]O>>C=N[C@@](F)(CN)[C@@H](N)C[SiH2]O  -15 ± 1  39 ± 1
C/N=C(\F)CN.N=CC[SiH2]O>>C/N=C(CN)\N=C\C[SiH2]O.F  -4 ± 1  44 ± 1
CCCCC(CC)CF>>C=C(CC)CCCC.F  10 ± 1  62 ± 1
CCCCC(CC)CF>>CCCCC(C)(F)CC  -7 ± 1  79 ± 1
CCCCC(CC)CF>>C=C.CCC(CC)CF  26 ± 1  96 ± 2